Calculated reaction path (gas phase, electronic energies; ±2 kJ/mol)

CC(=N)[SiH2]C(=O)F → CC(=N)[SiH2]F.[C-]#[O+] (loss of carbon monoxide)

Start (Å)
C -1.40 -0.91 -1.00
C -0.23 -0.06 -0.61
N 0.71 0.32 -1.39
C 1.84 0.73 1.48
O 2.48 1.69 1.77
F 2.45 -0.49 1.38
Si -0.03 0.59 1.15
H -1.38 -1.12 -2.07
H -1.38 -1.85 -0.45
H -2.34 -0.41 -0.76
H 0.57 -0.03 -2.34
H -0.62 1.92 1.31
H -0.59 -0.35 2.14

Saddle point (Å), 67 kJ/mol above the start
C -1.29 -0.94 -1.02
C -0.16 -0.07 -0.57
N 0.75 0.42 -1.32
C 1.77 1.12 1.41
O 2.78 1.64 1.51
F 1.75 -0.60 1.46
Si -0.00 0.47 1.22
H -1.25 -1.11 -2.10
H -1.26 -1.90 -0.51
H -2.25 -0.47 -0.78
H 0.62 0.14 -2.30
H -0.82 1.71 1.32
H -0.51 -0.39 2.29

Product (Å), -134 kJ/mol from the start
C -1.17 -1.16 -1.13
C -0.32 -0.16 -0.40
N 0.50 0.65 -0.96
C 2.57 2.29 1.08
O 3.51 2.12 0.48
F 1.04 -0.48 2.05
Si -0.36 -0.00 1.48
H -0.98 -1.11 -2.21
H -0.96 -2.17 -0.78
H -2.23 -0.97 -0.95
H 0.51 0.52 -1.97
H -0.59 1.39 1.88
H -1.39 -0.90 2.04

Bond lengths, start to saddle to product (Å; atoms in order): C4-F6 1.37, 1.72, 3.31; C4-Si7 1.91, 1.90, 3.74; F6-Si7 2.71, 2.07, 1.59